Calculated reactions, lowest barriers found (gas phase, no zero-point energy; reactants and products apart; closed-shell steps only)

Reactions of CC1CB(O)CPC1=O
  C[C@@H]1C[C@]12OB(O)CP2   activation energy 1.88 ± 0.03 eV; energy change -0.40 ± 0.03 eV
  CC1CB(O)CP=C1O   activation energy 2.18 ± 0.03 eV; energy change 0.32 ± 0.03 eV  ([1,3] hydrogen shift)
  C=PC(=O)C(C)CBO   activation energy 2.20 ± 0.03 eV; energy change 1.43 ± 0.03 eV
  C[C@@H]1CB(O)CP2O[C@@H]12   activation energy 2.92 ± 0.09 eV; energy change 1.88 ± 0.03 eV
  CC1(C=O)CB(O)CP1   activation energy 3.04 ± 0.03 eV; energy change 0.16 ± 0.03 eV
  CC1=C(O)PCB(O)C1   activation energy 3.18 ± 0.03 eV; energy change 0.37 ± 0.03 eV  ([1,3] hydrogen shift)
  CCCB(O)CP=C=O   activation energy 3.35 ± 0.03 eV; energy change 0.54 ± 0.03 eV

---

Reactions of CNCC(N)N=S
  C=NC.N/C=N\S   activation energy 0.58 ± 0.09 eV; energy change -0.14 ± 0.09 eV
  C/[NH+]=C/C(N)N[S-]   activation energy 1.62 ± 0.09 eV; energy change 0.61 ± 0.09 eV  ([1,3] hydrogen shift)
  CNC/C(N)=N\S   activation energy 2.08 ± 0.09 eV; energy change -1.11 ± 0.09 eV  ([1,3] hydrogen shift)

---

Reactions of C=CNC(=C)Br.N/N=C\SS
  C=C(Br)/N=C/CC(NN)SS   activation energy 1.04 ± 0.03 eV; energy change -0.71 ± 0.03 eV  (addition)
  C=C(Br)N[C@@H](C)[C@@H](N=N)SS   activation energy 1.26 ± 0.03 eV; energy change -0.77 ± 0.03 eV  (addition)

---

Reactions of CC1=CCC(S)=C(C)C1
  C[C@@]12CCC(=S)[C@]1(C)C2   activation energy 2.72 ± 0.03 eV; energy change 0.24 ± 0.03 eV
  CC1=C[C@@H](C)[C@H]2C[C@@]12S   activation energy 2.93 ± 0.03 eV; energy change 0.60 ± 0.03 eV
  C[C@@H]1C[C@@]2(C)S[C@]23C[C@H]13   activation energy 3.24 ± 0.03 eV; energy change 1.39 ± 0.03 eV
  C/C=C(/C)CC(C)=C=S   activation energy 3.30 ± 0.03 eV; energy change 1.10 ± 0.03 eV

---

Reactions of COC(C)=C=C(C#N)OC=N
  CC(=O)/C(C)=C(/C#N)OC=N   activation energy 2.67 ± 0.03 eV; energy change -1.57 ± 0.03 eV  ([1,3] shift of a group)
  COC(C)=C=C=C=N.N=C=O   activation energy 3.09 ± 0.09 eV; energy change 0.82 ± 0.03 eV  (loss of isocyanic acid)
  COC(C)=C=C1OC=NC1=N   activation energy 3.16 ± 0.03 eV; energy change -0.47 ± 0.03 eV
  C=C=C=C(C#N)OC=N.CO   activation energy 3.63 ± 0.03 eV; energy change 1.41 ± 0.03 eV  (loss of methanol)
  CC1=CC(C#N)(OC=N)CO1   activation energy 4.72 ± 0.03 eV; energy change -1.53 ± 0.03 eV

---

Reactions of CO/C(C)=C(\C)F
  CC(=O)C(C)(C)F   activation energy 3.16 ± 0.02 eV; energy change -1.24 ± 0.02 eV  ([1,3] shift of a group)
  C=C=C(C)F.CO   activation energy 3.53 ± 0.02 eV; energy change 1.45 ± 0.02 eV  (loss of methanol)

---

Reactions of CC[C@@H](N=C=O)[C@H](C)N
  CC[C@H]1N=C(O)N[C@H]1C   activation energy 2.10 ± 0.03 eV; energy change -0.09 ± 0.03 eV
  CC[C@H]1NC(=O)N[C@H]1C   activation energy 2.83 ± 0.03 eV; energy change -0.79 ± 0.03 eV
  C/C=C/C(C)N.N=C=O   activation energy 2.84 ± 0.03 eV; energy change 0.80 ± 0.03 eV  (loss of isocyanic acid)
  CC/C=C(/C)N.N=C=O   activation energy 2.96 ± 0.03 eV; energy change 0.60 ± 0.03 eV  (loss of isocyanic acid)
  C/C=C(/CC)N=C=O.N   activation energy 3.06 ± 0.03 eV; energy change 0.50 ± 0.03 eV  (loss of ammonia)
  CC/C=N\C=O.CC=N   activation energy 3.07 ± 0.03 eV; energy change 1.63 ± 0.03 eV
  C=C.CC(N)/C=N/C=O   activation energy 3.17 ± 0.03 eV; energy change 1.91 ± 0.03 eV  (loss of ethylene)
  C=CC(CC)N=C=O.N   activation energy 3.27 ± 0.03 eV; energy change 0.79 ± 0.03 eV  (loss of ammonia)
  C=C.CC(N)/C=N\C=O   activation energy 3.29 ± 0.03 eV; energy change 1.97 ± 0.03 eV  (loss of ethylene)
  CC=N.CCCN=C=O   activation energy 4.51 ± 0.03 eV; energy change 0.89 ± 0.03 eV

---

Reactions of COOC(=S)S.FC(Br)C1=CC1
  COO[C@@H](S)S[C@@H]1C=C1[C@@H](F)Br   activation energy 1.21 ± 0.04 eV; energy change -0.48 ± 0.04 eV  (addition)
  COOC(S)(S)C1(C(F)Br)C=C1   activation energy 1.42 ± 0.04 eV; energy change -0.50 ± 0.04 eV  (addition)